Calculated reactions, lowest barriers found (gas phase, electronic energies; products apart, ions in contact; closed-shell steps only; machine-learned potential)

CC(C)C(N)CBr
1. CC(C)CC=[NH2+].[Br-]; barrier 54.6 ± 0.6 kcal/mol, reaction energy 6.1 ± 0.5 kcal/mol
2. Br.C=C(N)C(C)C; barrier 55.3 ± 0.5 kcal/mol, reaction energy 15.8 ± 0.5 kcal/mol
3. CC(C)=CCBr.N; barrier 79.3 ± 0.6 kcal/mol, reaction energy 13.6 ± 0.5 kcal/mol
4. CBr.CC(C)C=N; barrier 83.2 ± 0.5 kcal/mol, reaction energy 19.8 ± 0.5 kcal/mol
5. CCC.N=CCBr; barrier 104.8 ± 0.5 kcal/mol, reaction energy 21.3 ± 0.5 kcal/mol
6. CCC.N/C=C\Br; barrier 109.9 ± 0.5 kcal/mol, reaction energy 20.6 ± 0.5 kcal/mol

COC(N)CC(N)=O
1. COC(N)CC(=N)O; barrier 45.8 ± 0.6 kcal/mol, reaction energy 12.2 ± 0.6 kcal/mol
2. CO.N=CCC(N)=O; barrier 49.2 ± 0.6 kcal/mol, reaction energy 17.0 ± 0.6 kcal/mol
3. C=C(N)O.COC=N; barrier 55.5 ± 0.6 kcal/mol, reaction energy 35.3 ± 0.6 kcal/mol
4. CO[C@H]1C[C@](N)(O)N1; barrier 60.4 ± 0.6 kcal/mol, reaction energy 28.8 ± 0.6 kcal/mol
5. COC(N)/C=C(\N)O; barrier 65.0 ± 0.6 kcal/mol, reaction energy 23.3 ± 0.6 kcal/mol
6. COC(C)N.N=C=O; barrier 89.6 ± 0.6 kcal/mol, reaction energy 16.3 ± 0.6 kcal/mol

NC(CCc1ccccc1)C(=O)O
1. NC(=C=O)CCc1ccccc1.O; barrier 83.9 ± 0.9 kcal/mol, reaction energy 40.6 ± 0.9 kcal/mol

C=CCC(C)N
1. C=CC.CC=N; barrier 49.2 ± 0.4 kcal/mol, reaction energy 17.3 ± 0.4 kcal/mol
2. C=C/C=C/C.N; barrier 62.5 ± 0.4 kcal/mol, reaction energy 10.4 ± 0.4 kcal/mol
3. C=CCC=C.N; barrier 72.7 ± 0.4 kcal/mol, reaction energy 17.0 ± 0.4 kcal/mol
4. C.C=CCC=N; barrier 87.4 ± 2.0 kcal/mol, reaction energy 16.1 ± 0.4 kcal/mol
5. C[C@H]1C[C@H](C)N1; barrier 93.7 ± 0.4 kcal/mol, reaction energy 5.4 ± 0.4 kcal/mol

CSCC(N)C1CC1
1. CS/C=C/C1CC1.N; barrier 67.5 ± 0.6 kcal/mol, reaction energy 14.8 ± 0.6 kcal/mol
2. C=CCC(N)CSC; barrier 72.3 ± 2.1 kcal/mol, reaction energy -4.7 ± 0.6 kcal/mol
3. CS.N=CCC1CC1; barrier 83.7 ± 0.6 kcal/mol, reaction energy 19.4 ± 0.6 kcal/mol
4. CSC.N=CC1CC1; barrier 101.2 ± 0.6 kcal/mol, reaction energy 18.3 ± 0.6 kcal/mol
5. C1CC1.CSCC=N; barrier 103.5 ± 0.6 kcal/mol, reaction energy 20.3 ± 0.6 kcal/mol

NCCC(N)CF
1. C=C(N)CCN.F; barrier 65.2 ± 0.5 kcal/mol, reaction energy 4.9 ± 0.5 kcal/mol
2. C=CC(N)CF.N; barrier 68.7 ± 0.5 kcal/mol, reaction energy 14.3 ± 0.5 kcal/mol
3. N.NC/C=C/CF; barrier 72.9 ± 0.5 kcal/mol, reaction energy 16.5 ± 0.5 kcal/mol
4. N.NCC/C=C\F; barrier 75.7 ± 0.5 kcal/mol, reaction energy 15.3 ± 0.5 kcal/mol
5. N=C(CF)CCN.[H][H]; barrier 105.0 ± 0.5 kcal/mol, reaction energy 28.7 ± 0.5 kcal/mol

C=CCC(N)CBr
1. C=CCC(C)(N)Br; barrier 46.7 ± 0.5 kcal/mol, reaction energy -6.6 ± 0.5 kcal/mol
2. C=CC.N=CCBr; barrier 51.9 ± 0.5 kcal/mol, reaction energy 20.8 ± 0.5 kcal/mol
3. C=CC.N/C=C\Br; barrier 61.5 ± 0.5 kcal/mol, reaction energy 20.2 ± 0.5 kcal/mol
4. C=CCC([NH3+])[CH-]Br; barrier 67.8 ± 0.5 kcal/mol, reaction energy 59.5 ± 0.5 kcal/mol
5. C=CCC=N.CBr; barrier 86.5 ± 0.5 kcal/mol, reaction energy 21.2 ± 0.5 kcal/mol
6. BrCC1CCCN1; barrier 96.8 ± 0.5 kcal/mol, reaction energy -10.1 ± 0.5 kcal/mol

N#Cc1ccc(C(N)CCl)cc1
1. C=C(N)c1ccc(C#N)cc1.Cl; barrier 65.0 ± 0.8 kcal/mol, reaction energy 12.0 ± 0.8 kcal/mol

NCCC(F)(F)F
1. C=CC(F)(F)F.N; barrier 61.7 ± 0.5 kcal/mol, reaction energy 18.2 ± 0.5 kcal/mol
2. F.NCC=C(F)F; barrier 74.5 ± 0.5 kcal/mol, reaction energy 32.1 ± 0.5 kcal/mol
3. F.FC1(F)CCN1; barrier 85.4 ± 0.5 kcal/mol, reaction energy 23.5 ± 0.5 kcal/mol
4. F.NC1CC1(F)F; barrier 99.2 ± 0.5 kcal/mol, reaction energy 39.8 ± 0.5 kcal/mol
5. C=N.CC(F)(F)F; barrier 106.2 ± 0.5 kcal/mol, reaction energy 20.2 ± 0.5 kcal/mol
6. NCC(F)(F)CF; barrier 109.2 ± 0.5 kcal/mol, reaction energy 11.9 ± 0.5 kcal/mol

CC(N)O
1. CC=O.N; barrier 42.3 ± 0.3 kcal/mol, reaction energy 10.2 ± 0.3 kcal/mol
2. CC=N.O; barrier 54.8 ± 0.3 kcal/mol, reaction energy 12.8 ± 0.3 kcal/mol
3. C=CN.O; barrier 59.6 ± 0.3 kcal/mol, reaction energy 15.8 ± 0.3 kcal/mol
4. [CH2-]C([NH3+])O; barrier 71.7 ± 0.3 kcal/mol, reaction energy 68.3 ± 0.3 kcal/mol
5. C=CO.N; barrier 74.0 ± 0.3 kcal/mol, reaction energy 19.5 ± 0.3 kcal/mol
6. CC(N)=O.[H][H]; barrier 77.6 ± 0.3 kcal/mol, reaction energy 8.0 ± 0.3 kcal/mol
7. C.NC=O; barrier 79.8 ± 0.3 kcal/mol, reaction energy -2.4 ± 0.3 kcal/mol
8. C.N=CO; barrier 89.9 ± 2.0 kcal/mol, reaction energy 8.4 ± 0.3 kcal/mol

NC(CF)C[SiH3]
1. C=CCF.N[SiH3]; barrier 51.1 ± 0.4 kcal/mol, reaction energy 7.7 ± 0.4 kcal/mol
2. FCC1C[SiH2]N1.[H][H]; barrier 64.2 ± 0.4 kcal/mol, reaction energy 15.8 ± 0.4 kcal/mol
3. FC/C=C/[SiH3].N; barrier 65.4 ± 0.4 kcal/mol, reaction energy 17.8 ± 0.4 kcal/mol
4. C=C(N)C[SiH3].F; barrier 67.0 ± 0.4 kcal/mol, reaction energy 6.9 ± 0.4 kcal/mol
5. CC(N)C[SiH2]F; barrier 70.6 ± 0.4 kcal/mol, reaction energy -51.7 ± 0.4 kcal/mol
6. F[SiH3].NC1CC1; barrier 72.7 ± 0.4 kcal/mol, reaction energy -11.1 ± 0.4 kcal/mol
7. [NH3+]C([CH-]F)C[SiH3]; barrier 73.4 ± 0.4 kcal/mol, reaction energy 68.6 ± 0.5 kcal/mol
8. CF.N=CC[SiH3]; barrier 84.4 ± 2.0 kcal/mol, reaction energy 21.1 ± 0.4 kcal/mol
9. C[SiH2]C(N)CF; barrier 91.8 ± 0.4 kcal/mol, reaction energy -5.6 ± 0.4 kcal/mol
10. C[SiH3].N/C=C\F; barrier 95.9 ± 0.4 kcal/mol, reaction energy 19.9 ± 0.4 kcal/mol
11. C[SiH3].N=CCF; barrier 103.1 ± 0.4 kcal/mol, reaction energy 19.3 ± 0.4 kcal/mol

N[C@H](CCCO)[C@@H]1CO1
1. NC(CC=O)CCCO; barrier 63.4 ± 2.1 kcal/mol, reaction energy -19.1 ± 0.6 kcal/mol
2. CC(=O)C(N)CCCO; barrier 64.2 ± 2.1 kcal/mol, reaction energy -27.7 ± 0.6 kcal/mol
3. C=CC[C@@H](N)[C@@H]1CO1.O; barrier 73.3 ± 0.6 kcal/mol, reaction energy 12.3 ± 0.6 kcal/mol
4. C=O.CC[C@@H](N)[C@@H]1CO1; barrier 94.9 ± 0.6 kcal/mol, reaction energy 19.1 ± 0.6 kcal/mol